Isomers, calculated energies in eV (gas phase, electronic energies; best shapes found; ±0.02 eV)

isomer,energy
COCC(=O)/C=C\S,0.00
C=CSC(=O)COC,0.02
COCC(=O)/C=C/S,0.13
COCC(=O)C1CS1,0.14
C=C(S)C(=O)COC,0.18
COCC(=O)CC=S,0.22
CO/C=C(\O)C1CS1,0.41
COC/C(O)=C1\CS1,0.88

---

isomer,energy
N#C/C=C1\ON=CC(=S)C1=O,0.00
N=C=C=C1ON=CC(=S)C1=O,1.59
N=C1C#CC(=O)C(=S)C1N=O,3.16

---

isomer,energy
N#CCC(=O)SCN,0.00
O=C1SCN[C@H]2N[C@@H]12,0.86
NCSC(=O)C1C=N1,1.59
O[C@]1([C@H]2C=N2)NCS1,2.35

---

isomer,energy
CCC(C)(P)C(=O)CN,0.00
CC[C@]1(C)PO[C@@H]1CN,0.09
CC[C@]1(C)P[C@@]1(O)CN,0.32

---

isomer,energy
C=C(CC(O)C=O)P(C)C,0.00
C=C1COCC(O)CP1C,0.09
C=C(CO/C=C/O)P(C)C,1.00

---

isomer,energy
CN1C[C@H](F)[C@]1(F)C=O,0.00
C=NCC(F)/C(F)=C/O,0.04
C=NCC(F)/C(F)=C\O,0.15
CN(CCF)C(F)=C=O,0.73